Computed reactant, transition state and product (gas phase, electronic energies; machine-learned potential, ±0.6 kcal/mol)

OCC/C=C/C=N/CF → C=CC/C=N/CF.C=O (loss of formaldehyde)

Reactant (Å):
C -0.522 0.492 -0.487
C -0.326 -0.824 -0.342
C 1.001 -1.449 -0.254
N 2.071 -0.777 -0.413
C -1.867 1.139 -0.532
C -2.156 1.885 0.769
O -2.243 1.012 1.878
C 3.327 -1.431 -0.307
F 3.252 -2.786 -0.011
H 0.349 1.137 -0.530
H -1.177 -1.492 -0.288
H 1.030 -2.516 -0.046
H -1.908 1.854 -1.356
H -2.646 0.392 -0.688
H -1.390 2.650 0.937
H -3.120 2.384 0.705
H -1.438 0.487 1.903
H 3.855 -1.339 -1.256
H 3.904 -0.960 0.487

Transition state (Å), 47 kcal/mol above it:
C -0.590 0.525 -0.919
C -0.503 -0.696 -0.204
C 0.823 -1.307 0.045
N 1.898 -0.649 -0.112
C -1.803 1.171 -1.041
C -1.920 1.673 0.887
O -1.705 0.641 1.615
C 3.146 -1.265 0.176
F 3.055 -2.588 0.593
H 0.329 1.077 -1.076
H -1.302 -1.412 -0.372
H 0.832 -2.337 0.400
H -1.857 2.121 -1.554
H -2.708 0.577 -1.052
H -1.193 2.488 0.896
H -2.955 1.983 0.741
H -0.950 -0.180 0.885
H 3.763 -1.255 -0.721
H 3.637 -0.711 0.975

Product (Å), at +20 kcal/mol:
C -0.439 0.764 -0.544
C -0.405 -0.564 0.139
C 0.899 -1.291 0.032
N 1.906 -0.782 -0.548
C -1.439 1.165 -1.327
C -2.460 1.834 1.731
O -2.295 0.872 2.440
C 3.125 -1.512 -0.597
F 3.082 -2.758 0.018
H 0.404 1.421 -0.366
H -1.201 -1.209 -0.240
H 0.942 -2.278 0.492
H -1.437 2.141 -1.791
H -2.281 0.516 -1.537
H -1.714 2.639 1.666
H -3.366 1.952 1.119
H -0.619 -0.438 1.208
H 3.396 -1.678 -1.638
H 3.902 -0.936 -0.097

Bond lengths, start to saddle to product (Å; atoms in order): C5–C6 1.53, 2.00, 3.29; O7–H17 0.96, 1.33, 2.46; C2–H17 2.83, 1.29, 1.10